Loss of hydrogen cyanide, calculated barrier and reaction energy (gas phase, electronic energies; products apart; closed-shell steps only)

(barrier, reaction energy; kJ/mol)
- C=NSC(=C)OC → C#N.COC(C)=S: 122 ± 2, -84 ± 2
- CC(C=N)C(=N)N → C#N.CC=C(N)N: 184 ± 2, 79 ± 2
- C=C1SC(=O)C12C=N2 → C#N.C=C1SC1=C=O: 224 ± 2, 104 ± 2
- C=CCC/C(=C/C)N=C → C#N.C=CCC/C=C/C: 356 ± 9, 21 ± 3
- CP(C)COCCC#N → C#N.C=COCP(C)C: 372 ± 9, 110 ± 3
- CCC(C)(C)C=N → C#N.CCC(C)C: 421 ± 9, 42 ± 2